Computed reactions and their energies (electronic energies, gas phase; relative to separate molecules; ±0.8 kcal/mol)

Reactions of C#CCSC.CC(Cl)=C=CN

| product | reaction energy (kcal/mol) | kind |
|---|---|---|
| CSC/C=C/C(C=N)=C(/C)Cl | -57.8 | addition |
| C=C(Cl)/C(=C\N)C(=C)CSC | -56.9 | addition |
| CSC=C=CC(C)(Cl)/C=C\N | -43.7 | addition |